Isomers by computed energy, kJ/mol (gas phase, electronic energies; best shapes found)

O=C1OCc2[nH]cnc2CS1  0
CC1=NC=NC12CSC(=O)O2  14 ± 3
C=C1NC=NC12CSC(=O)O2  16 ± 3

C#CC/C(CC=O)=C(/O)Cl  0
O/C(Cl)=C1/C=C=COCC1  46 ± 3
O/C(Cl)=C1/C=C[CH-][O+]=CC1  63 ± 9

C/N=C/C(=C=O)OC=N  0
CN(C=C=C=O)NC=O  10 ± 3
C/N=C\C(=C=O)OC=N  16 ± 3
CN(C=C=C=O)/N=C/O  47 ± 3

C[C@@H]1C[C@H]2OC[C@@H]1O2  0
C=C[C@@H]1CO[C@H](C)O1  54 ± 1
C=CC(=C)OC(C)O  59 ± 1
C=COCC(O)C=C  114 ± 1
C=COC(C=C)CO  116 ± 1